Easiest reactions found, calculated (electronic energies, gas phase; products apart; from a machine-learned potential, ±0.5 kcal/mol)

{"reactant": "CC(=N)/N=C(\\O)C(C)=O", "reactions_kcal_mol": [{"product": "CC(=O)C(=O)/N=C(/C)N", "barrier": 34.3, "reaction_energy": -7.9, "type": "[1,5] hydrogen shift"}, {"product": "CC(=N)/N=C1\\OC1(C)O", "barrier": 43.0, "reaction_energy": 34.1}, {"product": "C.CC(=O)C(=O)N=C=N", "barrier": 71.9, "reaction_energy": 18.1, "type": "loss of methane"}]}

{"reactant": "C/N=C(\\S)CC=O", "reactions_kcal_mol": [{"product": "C=CO.CN=C=S", "barrier": 35.2, "reaction_energy": 13.1}, {"product": "CN1C(=S)CC1O", "barrier": 36.1, "reaction_energy": -2.9}, {"product": "CN/C(S)=C\\C=O", "barrier": 52.9, "reaction_energy": -4.3, "type": "[1,3] hydrogen shift"}, {"product": "C/N=C(S)/C=C\\O", "barrier": 70.1, "reaction_energy": -4.1, "type": "[1,3] hydrogen shift"}, {"product": "CC=O.CN=C=S", "barrier": 81.0, "reaction_energy": 3.9, "type": "loss of acetaldehyde"}]}